Loss of ammonia: 12 computed examples (electronic energies, gas phase; products apart; closed-shell steps only; from a machine-learned potential, ±2 kJ/mol)

reaction energy in kJ/mol
- CC=C(CN)CN → C=CC(=C)CN.N: 52
- N[C@H]1C=NCC[C@H]1F → FC1C=CN=CC1.N: 57
- CCC(N)(O)N(C)C → C/C=C(/O)N(C)C.N: 88
- C=CC(C)(N)N → C=CC(=C)N.N: 49
- C=C[C@]1([C@](C)(N)O)CCC1=C → C=CC1(C(C)=O)CCC1=C.N: 44
- CC(N)(F)C(=N)P → C=C(F)C(=N)P.N: 110
- N=C1CCC1N → N.N=C1C=CC1: 80
- CC(CC#CP)CCN → C=CC(C)CC#CP.N: 61
- C=C(C(N)=S)C(N)N → C=C(C=N)C(N)=S.N: 47
- CCCC(C[SiH2]N)NN → CCCC(=N)C[SiH2]N.N: -70
- C=C1C(=O)C=CC1C(N)N → C=C1C(=O)C=CC1C=N.N: 61
- CCC(N)(O)N(C)C → CCC(=O)N(C)C.N: -25